Addition, calculated barrier (gas phase, electronic energies; relative to separate molecules; closed-shell steps only)

barrier in eV
- C=C(C)C1CO1.NC(S)CCO → CC(C)(N[C@@H](S)CCO)[C@H]1CO1: 2.65 ± 0.04
- CC#CN(C)P.O=C(S)NCO → C/C=C(/OCNC(=O)S)N(C)P: 1.50 ± 0.04
- C#CSCC.CC[C@@H]1C[C@@H]1S → C=C(SCC)S[C@H]1C[C@H]1CC: 1.80 ± 0.09
- C=CNC(=O)O.CC1=C(Br)CP1 → C=CNC(O)(O)C1(C)PC=C1Br: 2.31 ± 0.04
- BrC1=C[C@@H]2C[C@H]12.N=C(F)CCO → OC/C=C(\F)N[C@@]1(Br)C[C@@H]2C[C@@H]21: 1.49 ± 0.04
- C=C=C1OOC1=C=O.CCN(S)CF → C=C=C1OOC1C(=O)SN(CC)CF: 1.23 ± 0.04
- CC(=O)/N=C/S.P[C@@]12C[C@@H]1CO2 → C[C@@H](/N=C/S)OP[C@@]12C[C@@H]1CO2: 2.43 ± 0.04
- C#CCCO.O=c1[nH][nH]c(=S)o1 → C=C(CCO)n1[nH]c(=S)oc1=O: 2.03 ± 0.04
- C=CCCC#N.Cc1cn[nH]c1S → C=CCCC(=N)C1(C)C=NNC1=S: 1.05 ± 0.04
- N/C=C/Cl.NC1=NCC1Cl → N[C@@H](CCl)[C@@]1(N)N=C[C@H]1Cl: 1.85 ± 0.03
- Clc1coc(Cl)n1.NO/C(F)=N\O → O/N=C(/F)ONC1(Cl)N=C(Cl)CO1: 2.32 ± 0.04
- NC1=CCN1.O/C=C/Cl → N=C1NC[C@@H]1[C@H](O)CCl: 1.05 ± 0.03
- C=C(S)C1CN1.FC1=NSCO1 → F[C@@H]1OCSN1CC(=S)[C@H]1CN1: 1.74 ± 0.09
- C/C=C(/O)CF.CC12CN3[BH-]1[NH+]32 → CCC(O)(CF)[N+]12[BH-]3N1CC32C: 1.50 ± 0.04
- C=CC(=O)CBr.FC(=S)C1CC1 → C=C/C(=C\Br)OSC(F)C1CC1: 2.05 ± 0.04
- C=C(Cl)C1=CC1.CNC#CO → C=C(Cl)[C@@H]1C[C@H]1OC#CNC: 2.00 ± 0.03
- FCC1C[SiH2]1.NC=C=CP → N/C=C(/CP)C1(CF)C[SiH2]1: 3.24 ± 0.03
- NC1=CC(=S)C1.O=C1NC1(O)O → NC1(OC2=NC2(O)O)CC(=S)C1: 1.17 ± 0.04
- C=C1C=NC1C.N=CC1(O)CC1 → CC1=NC=C1CNCC1(O)CC1: 2.61 ± 0.04
- C1=NOCCO1.CSC(=O)C=O → CS/C(O)=C/OC1=NOCCO1: 2.94 ± 0.10
- CNCSN=O.N=CCOCS → CN(CSN=O)C(N)COCS: 1.82 ± 0.04
- C1=CNCCC1.C1S[C@@H]2O[C@H]12 → C1CNC[C@H]([C@@]23CS[C@@H]2O3)C1: 4.14 ± 0.04
- N#C/C=C/O.N[C@@]12C[C@@H]1ON2 → N=C=C[C@@H](O)N[C@@]12C[C@@H]1ON2: 2.03 ± 0.03
- CCC/C=N\C.O=C(O)C[SiH3] → C=N[C@@H](CCC)O[C@H](O)C[SiH3]: 2.40 ± 0.03
- C=C=NC(C)=N.CN/N=C/CN → C=C/N=C(/C)NCN/N=C/CN: 1.89 ± 0.04